[1,3] shift of a group, calculated reaction energy and barrier (gas phase, no zero-point energy; closed-shell steps only; machine-learned potential)

reaction energy, barrier in kcal/mol
C#CC(C)(C#C)CO → C#CC=C=C(C)CO: -4.8 ± 0.3, 91.3 ± 0.6
C=N[C@]1(O)SC[C@H]1C → CC1CSCN=C1O: -27.1 ± 0.6, 32.9 ± 0.6
C=NC1CC=[N+]1[BH-]1OC1C(=O)Cl → C=N[C@H]1C[C@H]2[C@@H](C(=O)Cl)OBN21: -37.2 ± 0.8, 28.5 ± 0.8
C=C(OCC)C(C)C → CCCC(=O)C(C)C: -18.1 ± 0.3, 76.0 ± 0.3
NC#CN=S → N#CC(N)=S: -67.2 ± 2.0, 42.3 ± 2.0
O=CC#CN(CF)N1CSC1 → C#CC(=O)N(CF)N1CSC1: -15.3 ± 0.8, 71.6 ± 0.8
CSC(=O)C(=N)F → COC(=S)C(=N)F: 14.1 ± 0.5, 66.5 ± 0.5
CC1=CSCN(C)C1C → C[C@H]1N(C)C[C@@]1(C)C=S: 22.0 ± 0.6, 58.9 ± 0.6
C=C1CSC1N → NCC1=CSC1: 5.5 ± 0.4, 73.6 ± 2.1
C/C=C(\OC)C(N)Cl → CC(C)C(=O)C(N)Cl: -23.0 ± 0.6, 77.7 ± 0.6
COc1ccc(CC(=N)[O-])cc1 → C=C([O-])Nc1ccc(OC)cc1: 16.2 ± 0.8, 55.9 ± 0.8
C#CC(C)(C#C)CO → C#CC(C)=C=CCO: -4.3 ± 0.3, 66.8 ± 0.3
O=C/C=C/C(F)(F)F → O=CC(F)C=C(F)F: 20.2 ± 0.6, 79.2 ± 0.6
C[SiH2]SC(N)(F)C=S → C[SiH2][NH2+]C(F)([S-])C=S: 16.8 ± 0.6, 19.4 ± 0.6
FCc1cc[n+]([B-](F)(F)F)cc1 → FCC1=CC(F)N(B(F)F)C=C1: 43.8 ± 0.8, 61.6 ± 0.8